Computed reactions, easiest found (gas phase, no zero-point energy; relative to the pair in contact; products in contact; ±1 kJ/mol)

Start: COOC[OH2+].O

| product | barrier (kJ/mol) | reaction energy (kJ/mol) | kind |
|---|---|---|---|
| COOCO.[OH3+] | 45 | 0 | hydrogen transfer between molecules |